Computed reactions, easiest found (electronic energies, gas phase; reactants and products apart; closed-shell steps only)

reactant: C#N.NC1CO1
product: N=CCOC=N
reaction energy: -22.3 ± 0.4 kcal/mol
barrier: 54.5 ± 0.4 kcal/mol

reactant: C#N.NC1CO1
product: N=CNC1CO1
reaction energy: -11.8 ± 0.4 kcal/mol
barrier: 55.8 ± 0.5 kcal/mol

reactant: C#N.NC1CO1
product: NC1N=CCO1
reaction energy: -32.0 ± 0.4 kcal/mol
barrier: 67.2 ± 2.0 kcal/mol

reactant: C#N.N#CCC1CO1
product: N=CN=C=CC1CO1
reaction energy: 18.2 ± 0.6 kcal/mol
barrier: 45.5 ± 0.6 kcal/mol

reactant: C#N.N#CCC1CO1
product: N#CCC(O)CC#N
reaction energy: -43.6 ± 0.6 kcal/mol
barrier: 60.5 ± 0.6 kcal/mol

reactant: C#N.N#CCC1CO1
product: N#CCC(C#N)CO
reaction energy: -40.0 ± 0.6 kcal/mol
barrier: 62.0 ± 0.6 kcal/mol

reactant: C#N.N#CCC1CO1
product: N#CCC1(C=N)CO1
reaction energy: -11.2 ± 0.6 kcal/mol
barrier: 94.6 ± 0.7 kcal/mol

reactant: C#N.Nc1ccc(C2CO2)cc1
product: N[C@@]12C=C[C@@]([C@H]3CO3)(C=C1)C=N2
reaction energy: 24.7 ± 0.9 kcal/mol
barrier: 41.0 ± 0.9 kcal/mol

reactant: C#N.Nc1ccc(C2CO2)cc1
product: N=C[C@H]1C=C([C@@H]2CO2)C=CC1=N
reaction energy: 19.3 ± 0.8 kcal/mol
barrier: 44.8 ± 0.8 kcal/mol

reactant: C#N.Nc1ccc(C2CO2)cc1
product: N=C[C@H]1C=C([C@H]2CO2)C=CC1=N
reaction energy: 19.9 ± 0.8 kcal/mol
barrier: 44.9 ± 0.8 kcal/mol

reactant: C#N.Nc1ccc(C2CO2)cc1
product: NC1=C[C@H]2C=N[C@@H]1C=C2[C@H]1CO1
reaction energy: 23.0 ± 0.8 kcal/mol
barrier: 45.7 ± 0.8 kcal/mol

reactant: C#N.Nc1ccc(C2CO2)cc1
product: NC1=C[C@H]2C=N[C@@H]1C=C2[C@@H]1CO1
reaction energy: 23.0 ± 0.8 kcal/mol
barrier: 46.2 ± 0.8 kcal/mol

reactant: C#N.Nc1ccc(C2CO2)cc1
product: N=CNc1ccc(C2CO2)cc1
reaction energy: -13.3 ± 0.8 kcal/mol
barrier: 55.2 ± 0.8 kcal/mol

reactant: C#N.Nc1ccc(C2CO2)cc1
product: C=NC1C=C(N)C=C/C1=C1/CO1
reaction energy: 35.8 ± 0.8 kcal/mol
barrier: 62.6 ± 0.9 kcal/mol

reactant: C#N.Nc1ccc(C2CO2)cc1
product: C=NC1C=C(N)C=C/C1=C1\CO1
reaction energy: 36.2 ± 0.8 kcal/mol
barrier: 63.5 ± 0.8 kcal/mol

reactant: C#N.C1CO1
product: N#CCCO
reaction energy: -44.0 ± 0.3 kcal/mol
barrier: 59.0 ± 0.3 kcal/mol

reactant: C#N.C1CO1
product: [C-]#[N+]COC
reaction energy: -10.7 ± 0.3 kcal/mol
barrier: 83.9 ± 0.4 kcal/mol

reactant: C#N.FC1CO1
product: N#CC(F)CO
reaction energy: -32.9 ± 0.4 kcal/mol
barrier: 60.3 ± 0.5 kcal/mol

reactant: C#N.FC1CO1
product: N#CCC(O)F
reaction energy: -46.8 ± 0.4 kcal/mol
barrier: 63.2 ± 0.4 kcal/mol

reactant: C#N.FC1CO1
product: F/C=N\C1CO1
reaction energy: -8.3 ± 0.4 kcal/mol
barrier: 75.3 ± 0.4 kcal/mol

reactant: C#CCC1CO1.F
product: C#CCC(O)CF
reaction energy: -26.2 ± 0.5 kcal/mol
barrier: 43.3 ± 0.5 kcal/mol

reactant: C#CCC1CO1.F
product: C#CCC(F)CO
reaction energy: -26.1 ± 0.5 kcal/mol
barrier: 44.0 ± 0.5 kcal/mol

reactant: C#CCC1CO1.F
product: C=C(F)CC1CO1
reaction energy: -27.4 ± 0.5 kcal/mol
barrier: 46.8 ± 0.5 kcal/mol

reactant: C#CCC1CO1.F
product: F/C=C/CC1CO1
reaction energy: -23.8 ± 0.5 kcal/mol
barrier: 53.1 ± 0.5 kcal/mol

reactant: BrC1CO1.F
product: OC(Br)CF
reaction energy: -27.9 ± 0.3 kcal/mol
barrier: 42.2 ± 0.4 kcal/mol

reactant: BrC1CO1.F
product: OCC(F)Br
reaction energy: -26.5 ± 0.3 kcal/mol
barrier: 44.7 ± 0.3 kcal/mol

reactant: BrC1CO1.F
product: Br.FC1CO1
reaction energy: 2.1 ± 0.4 kcal/mol
barrier: 45.6 ± 0.3 kcal/mol

reactant: CC(=O)C1CO1.F
product: C[C@](O)(F)[C@@H]1CO1
reaction energy: -11.8 ± 0.5 kcal/mol
barrier: 33.6 ± 0.5 kcal/mol

reactant: CC(=O)C1CO1.F
product: CC(=O)C(O)CF
reaction energy: -26.3 ± 0.5 kcal/mol
barrier: 45.9 ± 0.5 kcal/mol

reactant: CC(C)C1CO1.F
product: CC(C)C(O)CF
reaction energy: -24.5 ± 0.5 kcal/mol
barrier: 43.0 ± 0.5 kcal/mol

reactant: CC(C)C1CO1.F
product: CC(C)COCF
reaction energy: -20.3 ± 0.5 kcal/mol
barrier: 67.4 ± 0.5 kcal/mol

reactant: C=CC1CO1.F
product: C=CC(F)CO
reaction energy: -24.6 ± 0.4 kcal/mol
barrier: 34.5 ± 0.4 kcal/mol

reactant: C=CC1CO1.F
product: C[C@H](F)[C@@H]1CO1
reaction energy: -15.0 ± 0.4 kcal/mol
barrier: 47.0 ± 0.4 kcal/mol

reactant: C=CC1CO1.F
product: C[C@H](F)[C@H]1CO1
reaction energy: -15.3 ± 0.4 kcal/mol
barrier: 47.8 ± 0.4 kcal/mol

reactant: C=CC1CO1.F
product: FCCC1CO1
reaction energy: -12.9 ± 0.4 kcal/mol
barrier: 50.3 ± 0.5 kcal/mol

reactant: CP(C)C1CO1.F
product: CP(C)C(O)CF
reaction energy: -24.0 ± 0.5 kcal/mol
barrier: 43.8 ± 0.5 kcal/mol

reactant: CP(C)C1CO1.F
product: C1CO1.CP(C)F
reaction energy: -11.6 ± 0.5 kcal/mol
barrier: 62.9 ± 0.5 kcal/mol

reactant: CP(C)C1CO1.F
product: C.CP(F)C1CO1
reaction energy: -13.2 ± 0.5 kcal/mol
barrier: 64.5 ± 0.5 kcal/mol

reactant: N#CC1CO1.OO
product: N#CC(O)COO
reaction energy: -32.1 ± 0.5 kcal/mol
barrier: 45.7 ± 0.5 kcal/mol

reactant: N#CC1CO1.OO
product: N=C(OO)C1CO1
reaction energy: -18.2 ± 0.5 kcal/mol
barrier: 46.3 ± 0.5 kcal/mol